Calculated reaction energies (gas phase, electronic energies; reactants and products apart; closed-shell steps only; from a machine-learned potential, ±0.6 kcal/mol)

**C[C@@H]1CC[C@]1(F)SCl**

| product | reaction energy (kcal/mol) | kind |
|---|---|---|
| CC1CC[C-](F)[S+]1Cl | +9.5 | [1,2] shift of a group |
| CC1CC[S+](Cl)[C-]1F | +9.7 | [1,2] shift of a group |
| CC1CC=C1SCl.F | +17.8 | loss of hydrogen fluoride |
| CC1=C(SCl)CC1.F | +14.6 | loss of hydrogen fluoride |
| C/C=C(/F)SCl.C=C | +33.3 | retro-[2+2] cycloaddition |

**C=CC(C)(S)C(=C)O**

| product | reaction energy (kcal/mol) | kind |
|---|---|---|
| C/C=C(\C)S.C=C=O | +12.9 | loss of ketene |
| C=CC(C)(S)C(C)=O | -11.8 | [1,3] hydrogen shift |
| CC1(S)CCCC1=O | -31.8 |  |

**C#CC#CPC.C=C(O)C(=C)Cl**

| product | reaction energy (kcal/mol) | kind |
|---|---|---|
| C#CC(=C=PC)C(C)(O)C(=C)Cl | -22.0 | addition |
| C=C(C#CPC)CC(=O)C(=C)Cl | -43.9 | addition |

**CC1(C)CCCP1**

| product | reaction energy (kcal/mol) | kind |
|---|---|---|
| C=C(C)CCCP | +21.0 |  |
| CCCC1(C)CP1 | +15.8 |  |
| CCCP=C(C)C | +16.2 |  |